Ring opening, calculated barrier and reaction energy (gas phase, electronic energies; closed-shell steps only; machine-learned potential)

barrier, reaction energy in kJ/mol
CC1=CO/C1=C(\C)O>>CC(O)=C=C(C)C=O  137 ± 1  -66 ± 1
C=C=C=CC1(C)NO1>>C=C=C=C/C(C)=[NH+]/[O-]  165 ± 9  -56 ± 2
C/C=C1\C(O)=NC1O>>CC=C=C(O)/N=C/O  137 ± 2  +40 ± 2
C/C(=N\C1ON1C)C(=O)F>>CC(/N=C\[N+](C)=O)=C(\[O-])F  172 ± 3  -47 ± 3
S=C1CC=C2N=C=C1O2>>N#CC1=C([S-])CC=C=[O+]1  14 ± 9  -272 ± 9
BrC1=CC2C=CC2=CO1>>Br/C1=C/C=C\C=C=CO1  171 ± 3  +39 ± 3
C/C=N/C1=CC1N>>C/C=N\[C]/C=C/N  66 ± 2  -48 ± 2
C=NC1(C)N(C)C1(C)C>>C=N[C-](C)[N+](C)=C(C)C  158 ± 3  +74 ± 3
O=NCC1=C2CC12>>C=C1C=C1CN=O  156 ± 2  -79 ± 2
NCC1(O)C=NC1>>C=N/C=C(/O)CN  120 ± 2  -45 ± 2
C=C(Br)[C@@H]1C=C(N)[C@H]1N>>C=C(Br)/C=C/C(N)=C/N  93 ± 3  -44 ± 3
CC1=NN(C)C1N>>C/N=N/C(C)=C/N  86 ± 2  -41 ± 2
CSC(=O)C1=NCC1>>C=NC(=C)C(=O)SC  145 ± 2  -15 ± 2
CC1=C(N)O/C1=C(\O)F>>CC(=C=C(O)F)C(N)=O  105 ± 3  -114 ± 3
CC1OC(=C=O)N1[SiH3]>>C/C=[N+](\[SiH3])C([O-])=C=O  111 ± 2  -23 ± 2